Calculated reactions, lowest barriers found (gas phase, no zero-point energy; products apart; closed-shell steps only; ±3 kJ/mol)

Start: C=N[C@H](C)[C@H](C)C(=N)O

| product | barrier (kJ/mol) | reaction energy (kJ/mol) |
|---|---|---|
| C[C@H]1NCNC(=O)[C@H]1C | 133 | -88 |
| C=N[C@H](C)[C@H](C)C(N)=O | 151 | -55 |
| C/C=N/C.C=CC(=N)O | 238 | +92 |
| C=N[C@H](C)[C@H](C)C#N.O | 270 | +34 |
| C[C@@H]1C(=N)ON(C)[C@@H]1C | 341 | +108 |

Start: CC/C(=C\N)SCF

| product | barrier (kJ/mol) | reaction energy (kJ/mol) |
|---|---|---|
| CCC(C=N)SCF | 276 | +3 |
| C.C=C(C=N)SCF | 294 | +82 |
| CC=C=CN.FCS | 379 | +165 |
| CC.N=C[C]SCF | 395 | +290 |